Isomers, calculated energies in kcal/mol (electronic energies, gas phase; best shapes found; machine-learned potential, ±0.7 kcal/mol)

C/C(O)=[NH+]/C(P)([S-])C(N)=O  0
C/C(O)=N/C(P)(S)C(N)=O  4
C/C(O)=N/C(P)(S)C(=N)O  20